Calculated start, saddle point and product (gas phase, electronic energies; ±0.02 eV)

C[C@@]1(N)[C@@H]2N(F)CCN21 → CC(=N)N1C=NCC1.F (loss of hydrogen fluoride)

Start (Å)
C 0.80 -2.10 0.85
C 0.32 -0.70 0.59
N 0.02 0.04 1.78
C 0.77 -0.07 -0.69
N 0.73 1.35 -0.97
F 0.97 2.08 0.26
C -0.68 1.60 -1.30
C -1.49 0.55 -0.54
N -0.61 -0.64 -0.56
H 0.07 -2.61 1.49
H 1.76 -2.08 1.36
H 0.89 -2.65 -0.08
H 0.29 -0.49 2.59
H 0.45 0.95 1.80
H 1.46 -0.61 -1.33
H -0.76 1.43 -2.37
H -0.92 2.64 -1.09
H -2.42 0.31 -1.04
H -1.70 0.86 0.48

Saddle point (Å), 0.57 eV above the start
C 0.74 -2.14 0.85
C 0.18 -0.77 0.61
N 0.03 0.03 1.72
C 0.77 -0.09 -0.79
N 0.76 1.23 -1.01
F 0.93 2.18 0.56
C -0.62 1.62 -1.23
C -1.49 0.54 -0.55
N -0.62 -0.65 -0.54
H 0.05 -2.68 1.51
H 1.71 -2.09 1.33
H 0.81 -2.69 -0.08
H 0.64 -0.26 2.47
H 0.20 1.02 1.50
H 1.53 -0.70 -1.24
H -0.76 1.56 -2.31
H -0.79 2.64 -0.90
H -2.38 0.32 -1.13
H -1.77 0.82 0.46

Product (Å), -3.56 eV from the start
C 1.01 -2.08 0.83
C 0.11 -0.87 0.83
N -0.75 -0.61 1.76
C 1.04 -0.15 -1.34
N 0.95 0.77 -2.21
F -2.43 1.35 2.17
C -0.05 1.74 -1.72
C -0.58 1.20 -0.38
N 0.22 -0.02 -0.22
H 0.82 -2.68 1.72
H 2.05 -1.78 0.82
H 0.82 -2.70 -0.05
H -0.73 -1.32 2.48
H -1.81 0.64 2.01
H 1.71 -0.99 -1.43
H -0.83 1.84 -2.47
H 0.43 2.71 -1.61
H -1.64 0.94 -0.40
H -0.42 1.87 0.46

Changing bonds at start, saddle and product (Å; atoms numbered as listed): C2–C4 1.49, 1.66, 2.47; N3–H14 1.01, 1.03, 1.66; N5–F6 1.46, 1.84, 5.57; F6–H14 1.97, 1.66, 0.96


ClC1=NCCO1 → O=C(Cl)N1CC1 ([1,3] shift of a group)

Start (Å)
O -0.66 -0.94 0.63
C 0.32 -0.25 1.26
N 0.94 0.68 0.68
C 0.38 0.72 -0.68
C -0.81 -0.25 -0.64
Cl 0.61 -0.78 2.85
H 1.15 0.40 -1.38
H 0.08 1.73 -0.93
H -1.78 0.26 -0.62
H -0.81 -1.00 -1.43

Saddle point (Å), 2.42 eV above the start
O -0.97 -0.99 1.06
C 0.23 -0.73 1.18
N 1.05 -0.10 0.35
C 0.38 0.89 -0.53
C -0.63 -0.03 -0.98
Cl 1.07 -1.26 2.63
H 1.10 1.17 -1.29
H 0.00 1.75 0.00
H -1.68 0.07 -0.77
H -0.31 -0.87 -1.58

Product (Å), 0.37 eV from the start
O -1.22 -1.43 1.38
C -0.19 -0.88 1.19
N 0.37 -0.57 -0.03
C 0.65 0.80 -0.42
C -0.45 0.02 -1.06
Cl 0.89 -0.44 2.52
H 1.58 0.94 -0.94
H 0.37 1.57 0.28
H -1.47 0.26 -0.79
H -0.31 -0.39 -2.05

Bond lengths, start to saddle to product (Å; atoms in order): O1–C5 1.45, 2.28, 2.95; N3–C5 2.38, 2.15, 1.45